Easiest reactions found, calculated (electronic energies, gas phase; products apart)

**C=C(C)[C@H](OC)[C@@](C)(S)N=O**

| product | barrier (kcal/mol) | reaction energy (kcal/mol) |
|---|---|---|
| C=C(C)[C@H](OC)[C@@](C)([S-])[NH+]=O | 25 ± 1 | +13 ± 1 |
| C=O.CC(C)=CC(C)(S)N=O | 52 ± 1 | +10 ± 1 |
| C=C(C)COC.CC(=S)N=O | 77 ± 1 | +25 ± 2 |